Lowest calculated barriers found (gas phase, no zero-point energy; reactants and products apart; closed-shell steps only; machine-learned potential)

COC1(C)C(=O)N1[SiH3]
→ COC1(C)O/C1=N/[SiH3]: barrier 0.58 ± 0.02 eV; energy change 0.18 ± 0.02 eV  ([1,3] shift of a group)
→ CO/C(C)=N\[SiH3].[C-]#[O+]: barrier 1.49 ± 0.02 eV; energy change -0.69 ± 0.02 eV  (retro-[2+1] cycloaddition)
→ COC1(C)N=C1O[SiH3]: barrier 1.67 ± 0.03 eV; energy change 0.21 ± 0.02 eV  ([1,3] shift of a group)
CN[C@@H](C)[C@H](O)[C@H](N)C=S
→ C=S.CNC(C)/C(O)=C\N: barrier 1.81 ± 0.03 eV; energy change 1.02 ± 0.03 eV
→ CNC(C)/C=C(\N)C=S.O: barrier 2.57 ± 0.03 eV; energy change -0.05 ± 0.03 eV  (loss of water)
→ C[NH2+][C@@H](C)[C-](O)[C@H](N)C=S: barrier 2.87 ± 0.03 eV; energy change 2.49 ± 0.03 eV  ([1,3] hydrogen shift)
→ CCNC.NC(C=O)C=S: barrier 4.03 ± 0.03 eV; energy change 0.75 ± 0.03 eV
CNN(C)C=O.N/C=C(\F)CO
→ CNN(C)COC(F)(C=N)CO: barrier 2.63 ± 0.04 eV; energy change 0.28 ± 0.04 eV  (addition)
→ C/N=C\O[C@@](F)(CO)[C@H](N)NC: barrier 2.95 ± 0.09 eV; energy change -1.04 ± 0.04 eV
C#CC(OC)OCF
→ C=C=COC.O=CF: barrier 1.87 ± 0.02 eV; energy change -0.17 ± 0.02 eV
→ C=C=COCF.C=O: barrier 2.11 ± 0.02 eV; energy change 0.59 ± 0.02 eV  (loss of formaldehyde)
→ C=O.COC=C=CF: barrier 2.51 ± 0.02 eV; energy change 0.77 ± 0.02 eV  (loss of formaldehyde)
→ COC=C=COCF: barrier 2.80 ± 0.02 eV; energy change -0.02 ± 0.02 eV  ([1,3] shift of a group)